Computed reactant, transition state and product (gas phase, no zero-point energy; ±1.2 kJ/mol)

C#CC1C=CCC1 → C=C1[C@@H]2CC=C[C@H]12

Start (Å)
C -0.097 1.638 -0.250
C -0.723 0.932 0.691
C -0.698 -0.551 0.381
C -0.293 -0.566 -1.114
C 0.442 0.762 -1.349
C 0.271 -1.244 1.236
C 1.091 -1.793 1.929
H 0.056 2.708 -0.217
H -1.143 1.326 1.604
H -1.674 -1.015 0.527
H -1.203 -0.584 -1.713
H 0.300 -1.441 -1.367
H 0.257 1.163 -2.345
H 1.524 0.649 -1.243
H 1.814 -2.271 2.541

Saddle point (Å), 229 kJ/mol above the start
C -0.085 1.505 -0.157
C -0.970 0.875 0.670
C -0.992 -0.594 0.397
C -0.463 -0.607 -1.071
C 0.483 0.561 -1.058
C 0.152 -1.195 1.224
C 1.390 -0.974 0.956
H 0.224 2.534 -0.062
H -1.460 1.331 1.518
H -1.936 -1.107 0.536
H -1.308 -0.364 -1.718
H -0.025 -1.555 -1.369
H 1.143 0.804 -1.877
H 1.431 -0.167 0.016
H 2.340 -1.335 1.304

Product (Å), +14 kJ/mol from the start
C -0.007 1.457 -0.683
C -0.481 0.840 0.590
C -0.801 -0.629 0.200
C -0.566 -0.759 -1.300
C -0.029 0.592 -1.700
C 0.334 -0.290 1.056
C 1.344 -0.712 1.796
H 0.348 2.476 -0.741
H -1.090 1.401 1.286
H -1.643 -1.138 0.648
H -1.494 -0.992 -1.826
H 0.144 -1.558 -1.529
H 0.324 0.807 -2.698
H 1.952 -0.020 2.361
H 1.589 -1.764 1.851

Changing bonds at start, saddle and product (Å; atoms numbered as listed): C5-H14 1.09, 1.61, 4.56; C2-C6 2.45, 2.42, 1.47; C7-H14 4.03, 1.24, 1.08